Loss of ammonia: 6 computed examples (electronic energies, gas phase; closed-shell steps only; from a machine-learned potential, ±3 kJ/mol)

barrier in kJ/mol
- CC(Cl)N(N)O → CC(Cl)N=O.N: 183
- NCC1C=CCC=C1 → C=C1C=CCC=C1.N: 264
- CB1CN(N)C(S)N1C → CB1C=NC(S)N1C.N: 270
- C#CC/C(C)=N\CN → C#CCC(=C)N=C.N: 280
- COC(N)(OC)C(C)[SiH2]C → COC(OC)=C(C)[SiH2]C.N: 325
- C/C(=C\ON)C(C)(C)N → CC(=C=O)C(C)(C)N.N: 327